Computed reactions and their energies (gas phase, electronic energies; products apart; closed-shell steps only; ±0.7 kcal/mol)

{"reactant": "C=CCOC(=O)CSC", "reactions_kcal_mol": [{"product": "C=CCOC(=C)O.C=S", "reaction_energy": 50.0}, {"product": "CS/C=C1\\OCC(C)O1", "reaction_energy": 10.4}, {"product": "C=C=C.CSCC(=O)O", "reaction_energy": 25.1}, {"product": "C=CCO/C(O)=C\\SC", "reaction_energy": 26.4, "type": "[1,3] hydrogen shift"}, {"product": "C=CC=O.CSCC=O", "reaction_energy": 25.5}, {"product": "CSCC1(O)CC=CO1", "reaction_energy": -0.6}]}

* * *

{"reactant": "CC(C)(F)/N=C(\\Br)NCCl", "reactions_kcal_mol": [{"product": "Br.CC(C)(F)N=C=NCCl", "reaction_energy": 21.7, "type": "loss of hydrogen bromide"}, {"product": "CC(C)(F)N/C(Br)=N/CCl", "reaction_energy": 0.6, "type": "[1,3] hydrogen shift"}, {"product": "C=C(C)F.N=C(Br)NCCl", "reaction_energy": 22.9}, {"product": "CC(C)(F)N(CCl)C(=N)Br", "reaction_energy": 4.0, "type": "[1,3] shift of a group"}]}

* * *

{"reactant": "C#CCCC(=O)OC(C=C)CC#C", "reactions_kcal_mol": [{"product": "C#CCCC(=O)O/C=C/CC=C=C", "reaction_energy": 0.5, "type": "[3,3] sigmatropic shift"}, {"product": "C#CCC(C=C)OC(=C)OC=C=C", "reaction_energy": 39.5, "type": "[3,3] sigmatropic shift"}, {"product": "C#CC[C@H](C=C)O[C@]1(O)C=C=CC1", "reaction_energy": 57.6}]}

* * *

{"reactant": "C=CC(C)OC(=O)CCOC", "reactions_kcal_mol": [{"product": "C/C=C/COC(=O)CCOC", "reaction_energy": 1.1, "type": "[3,3] sigmatropic shift"}, {"product": "COCCC(=O)OC1(C)CC1", "reaction_energy": 6.1}, {"product": "C=CC(C)OC(=O)CC.C=O", "reaction_energy": 8.3, "type": "loss of formaldehyde"}]}

* * *

{"reactant": "C=CC(OC(C)=O)S(C)=O", "reactions_kcal_mol": [{"product": "C/C=C\\OC(C)=O.C=S=O", "reaction_energy": 12.4}, {"product": "C/C=C/OC(C)=O.C=S=O", "reaction_energy": 12.9}, {"product": "CC(=O)OC/C=C/S(C)=O", "reaction_energy": -1.7, "type": "[3,3] sigmatropic shift"}, {"product": "C=CC1OC(C)(O)O[S+]1[CH2-]", "reaction_energy": 28.1}, {"product": "C=CC(=O)SC.CC(=O)O", "reaction_energy": -24.4, "type": "loss of acetic acid"}, {"product": "C=CC(OC(C)=O)[S+]([CH2-])O", "reaction_energy": 28.0, "type": "[1,3] hydrogen shift"}, {"product": "C=C[C-](OC(C)=O)[S+](C)O", "reaction_energy": 22.5, "type": "[1,3] hydrogen shift"}, {"product": "C=C[C-]1OC(C)(O)O[S+]1C", "reaction_energy": 51.3}, {"product": "C=C=CS(C)=O.CC(=O)O", "reaction_energy": 25.1, "type": "loss of acetic acid"}, {"product": "C=C1OC(C)C(S(C)=O)O1", "reaction_energy": 11.0}, {"product": "CC(=O)O[C-]1CCO[S+]1C", "reaction_energy": 34.3}]}

* * *

{"reactant": "C=C(CF)SC#CC(C)(C)S", "reactions_kcal_mol": [{"product": "C=C(CF)S[C]C1SC1(C)C", "reaction_energy": 24.5}, {"product": "C=C(CF)C(=C=S)C(C)(C)S", "reaction_energy": -14.3, "type": "[1,3] shift of a group"}, {"product": "C=C(CF)S/C=C1/SC1(C)C", "reaction_energy": -13.4}, {"product": "CC1(C)C#CSC(CF)CS1", "reaction_energy": -3.6}]}

* * *

{"reactant": "C=C(/C=C/OC)S(C)=O", "reactions_kcal_mol": [{"product": "C=C=CC(OC)OSC", "reaction_energy": 15.2, "type": "[2,3] sigmatropic shift"}, {"product": "COC1C=C(S(C)=O)C1", "reaction_energy": 14.0, "type": "ring closure (ring of 4)"}, {"product": "C=C(/C=C/OC)[S+]([CH2-])O", "reaction_energy": 31.6, "type": "[1,3] hydrogen shift"}, {"product": "C=C1CC(OC)O[S+]1[CH2-]", "reaction_energy": 13.6}, {"product": "CO/C=C/C(C[O-])=[S+]\\C", "reaction_energy": 35.3, "type": "[1,3] shift of a group"}]}

* * *

{"reactant": "C=C(/C=C/CO)Oc1ccccc1", "reactions_kcal_mol": [{"product": "C=C1Oc2ccccc2C1CCO", "reaction_energy": -18.8}]}